Isomers by computed energy, kJ/mol (electronic energies, gas phase; best shapes found; machine-learned potential)

CC(=[OH+])OCC(=O)O  0
CC1=[O+]C(O)(O)CO1  21 ± 1
C=C(O)OCC(O)=[OH+]  124 ± 1

C=C(CN)C1=CC(=O)C1  0
C=C(C=C=O)C(=C)CN  14 ± 3
NCC12CCC1=CC2=O  130 ± 3

N=C(O)C1=C(O)CC1CO  0
C=C(O)/C(=C/CO)C(=N)O  5 ± 3
NC1(O)CC(=O)/C1=C/CO  26 ± 3

CC[C@H](Cl)C/C(=C\Cl)[C@H](C)N  0
CC[C@H](Cl)C[C@]1(CCl)C[C@@H]1N  33 ± 3
CC[C@H](Cl)C[C@]1(CCl)N[C@H]1C  46 ± 3

C=CC(=N)/N=C/C=S  0
C=CC(=N)/N=C\C=S  8 ± 2
C=C/C(N)=N/C=C=S  10 ± 2
C=CC(=N)N1CC1=S  59 ± 2
N=C=CCSC1=NC1  121 ± 2

CC(C=O)(CN)C(N)=C=C=S  0
C[C@]1(C(N)=C=C=S)CN[C@@H]1O  54 ± 3
C[C@]1(C(=N)C=C=S)CN[C@@H]1O  55 ± 3

S=C=C1CCN=C(Cl)C1  0
S=C=C1C=C(Cl)NCC1  2 ± 3
C=C=C(S)/C=C(\Cl)N=C  144 ± 3
SC1=C2CCN=C(Cl)C12  148 ± 3
S[C]C1=CC(Cl)=NCC1  158 ± 3
C=N[C@]1(Cl)[C@@H]2C(=C)[C@@]21S  237 ± 3

CC12CC1=NCCO2  0
C=COC1(C)CC1=N  3 ± 2
CC1=C(NCC=O)C1  6 ± 2

CC1C=C(F)SP(C)O1  0
C[C@H]1OP(C)[C@@H]1C(F)=S  64 ± 3
CPO/C(C)=C\C(F)=S  97 ± 3
C=POC(C)CC(F)=S  100 ± 3

C=CC(=S)C=C=O  0
C=C=C1CC(=O)S1  31 ± 2
C=C=C(S)C=C=O  97 ± 2
C=C=C1C=C(O)S1  130 ± 2
C#C[C@]12C[C@@]1(O)S2  243 ± 2